Easiest reactions found, calculated (electronic energies, gas phase; products apart; ±0.02 eV)

CC(O)(O)[SiH](N)N
1. CC(O)[Si](N)(N)O; barrier 1.50 eV, ΔE -1.64 eV
2. CC(=O)[SiH](N)N.O; barrier 1.85 eV, ΔE 0.42 eV
3. C=C(O)[SiH](N)N.O; barrier 2.35 eV, ΔE 0.66 eV
4. CC1(O)O[Si]1(N)N.[H][H]; barrier 2.41 eV, ΔE 0.71 eV
5. CC(O)(O)[Si](=N)N.[H][H]; barrier 3.21 eV, ΔE 2.34 eV
6. CC(O)=[Si](N)N.O; barrier 3.37 eV, ΔE 2.01 eV
7. C.N[SiH](N)C(=O)O; barrier 3.50 eV, ΔE -0.18 eV